Computed reactions, easiest found (electronic energies, gas phase; products apart; closed-shell steps only; machine-learned potential, ±0.7 kcal/mol)

product, reaction energy, barrier (kcal/mol)

From C[C@@H]1C[C@](C)(Cl)CSN1O
CC1=CC(C)N(O)SC1.Cl	21.8	55.4  (loss of hydrogen chloride)
CC1=CSN(O)C(C)C1.Cl	18.5	56.3  (loss of hydrogen chloride)
C[C@H](C[C@](C)(Cl)CS)N=O	18.2	74.8
C[C@@H](O)N1C[C@](C)(Cl)CS1	-23.2	86.2

* * *

From CC/C(CF)=N\N(CC)CC
C=C.CC/N=N/C(CC)CF	22.1	53.5  (loss of ethylene)
C/C=C(CF)/N=N/CC.CC	15.9	69.3  (loss of ethane)
C=C.CCN/N=C(\CC)CF	19.4	71.6  (loss of ethylene)

* * *

From FS[C@@H]1CC=C[C@@H]1C[SiH3]
F[SiH2]C[C@H]1C=CC[C@H]1S	-63.5	50.7
F.[SiH3]CC1C=CCC1=S	-6.1	52.0  (loss of hydrogen fluoride)